Dissociation, calculated (electronic energies, gas phase; products in contact; closed-shell steps only; machine-learned potential)

barrier, reaction energy in kcal/mol
C#CC(=C=NCS)NOO | C#CC(=C=NCS)[NH+]=O.[OH-] | 22 ± 2 | 17 ± 2
CC(=O)CCC(O)SN | CC(=O)CCC=[OH+].N[S-] | 62 ± 2 | 57 ± 2
C=C(N)N(O)C(CC)NO | C=C(N)[N-]O.CC/C=[NH+]/O | 51 ± 2 | 47 ± 2
C/C=N\OC(Br)NC | C/C=N\O/C=[NH+]/C.[Br-] | 11 ± 1 | 4 ± 1
CC[C@@](C=O)(N=S)[C@@H](O)CO | CC/C(C=O)=N/[S-].OCC=[OH+] | 44 ± 2 | 37 ± 2
C#CC(/C=C/[O-])CC#N | N#CC/C=C\C=O.[C-]#C | 34 ± 1 | 30 ± 1